Calculated barriers for different R in [R]c1ccn[nH]1 ([1,2] hydrogen shift) (gas phase, no zero-point energy; closed-shell steps only; lowest routes found; ±2 kJ/mol)

R = 2-hydroxyethyl: OCCc1ccn[nH]1 → OCCc1c[c-][nH+][nH]1

R,barrier relative to R = H / kJ/mol,reaction energy / kJ/mol
2-hydroxyethyl,13,204
trifluoromethyl,10,214
isopropenyl,3,211
chloro,0,208
fluoro,-5,205
tert-butyl,-4,207
cyclopropyl,-3,206
carboxymethyl,5,202
H,0,210
aminomethyl,-4,205
difluoromethyl,6,210
propynyl,2,210
(R = H: 343 kJ/mol)